Calculated reactions, lowest barriers found (gas phase, no zero-point energy; products apart; closed-shell steps only)

{"reactant": "O=C1[C@H](S)OP[C@H]1P", "reactions_ev": [{"product": "O[C@@]12S[C@@H]1OP[C@H]2P", "barrier": 1.58, "reaction_energy": 0.51, "error": 0.02}, {"product": "O=C(C=S)C(P)PO", "barrier": 1.72, "reaction_energy": 0.31, "error": 0.03}, {"product": "O=C(C=[SH+])C(P)P[O-]", "barrier": 2.14, "reaction_energy": 1.45, "error": 0.09, "type": "ring opening"}, {"product": "O[C@@]12P[C@@H]1PO[C@H]2S", "barrier": 2.2, "reaction_energy": 0.5, "error": 0.09}, {"product": "O=CC(S)O/P=C/P", "barrier": 2.58, "reaction_energy": 0.84, "error": 0.03}, {"product": "OC1=C(P)POC1S", "barrier": 3.11, "reaction_energy": 0.16, "error": 0.02, "type": "[1,3] hydrogen shift"}, {"product": "OC1=C(S)OPC1P", "barrier": 3.14, "reaction_energy": 0.36, "error": 0.02, "type": "[1,3] hydrogen shift"}, {"product": "O=CC(P)POC=S", "barrier": 3.2, "reaction_energy": 0.5, "error": 0.09}]}


{"reactant": "CC[C@H](C#CO)[C@H]1CO1", "reactions_ev": [{"product": "CCC(C#CO)C(C)=O", "barrier": 2.67, "reaction_energy": -1.21, "error": 0.09}, {"product": "CCC(C#CO)CC=O", "barrier": 2.76, "reaction_energy": -0.94, "error": 0.09}]}


{"reactant": "CN1C=C=CCC1C#N", "reactions_ev": [{"product": "C#CC=C.C/N=C\\C#N", "barrier": 1.59, "reaction_energy": 0.58, "error": 0.03, "type": "retro-[4+2] cycloaddition"}]}